Calculated reactions, lowest barriers found (gas phase, electronic energies; reactants and products apart; from a machine-learned potential, ±0.8 kcal/mol)

From C1CN2CC2N1.O=COC(=O)F
  O=C(O)F.O=CN1CCN2CC12   activation energy 1 kcal/mol; ΔE -19 kcal/mol
  O=CO[C@](O)(F)[C@@H]1CN[C@H]2CN21   activation energy 82 kcal/mol; ΔE -14 kcal/mol